Calculated reaction energies (gas phase, electronic energies; closed-shell steps only; machine-learned potential, ±0.6 kcal/mol)

Reactions of Nc1cccc(CCl)c1

| product | reaction energy (kcal/mol) | kind |
|---|---|---|
| N=C1C=CC=C(CCl)C1 | 26.1 | [1,3] hydrogen shift |
| N=C1C=C(CCl)C=CC1 | 26.9 | hydrogen shift |
| N=C1C=CCC(CCl)=C1 | 23.5 | [1,5] hydrogen shift |